Computed reactions and their energies (gas phase, no zero-point energy; reactants and products apart; machine-learned potential)

Reactions of CCOC(C)(C)[SiH2]C

| product | reaction energy (kcal/mol) | kind |
|---|---|---|
| CCO[SiH](C)C(C)C | -41.5 ± 0.6 |  |
| C=C(C)[SiH2]C.CCO | 13.2 ± 0.6 | loss of ethanol |

Reactions of B1CC12CC2

| product | reaction energy (kcal/mol) | kind |
|---|---|---|
| C=C1BCC1 | -22.0 ± 0.3 |  |
| BC=C1CC1 | -8.2 ± 0.3 |  |

Reactions of C=[N+](C)[O-].COC(=O)COc1ccccc1

| product | reaction energy (kcal/mol) | kind |
|---|---|---|
| COCN(C)OC(=O)COc1ccccc1 | -10.4 ± 1.1 |  |

Reactions of C[Si](C)(C)c1ccc(S)o1

| product | reaction energy (kcal/mol) | kind |
|---|---|---|
| C[Si](C)(C)C(=O)/C=C\C=S | 22.8 ± 0.7 |  |
| C[Si](C)(C)C=C=CC(=O)S | 17.0 ± 0.7 |  |
| C[Si]1(C)C[C@@]12C=C[C@@H](S)O2 | 42.2 ± 0.7 |  |
| C[Si]1(C)CC(S)=CC=CO1 | -19.0 ± 0.7 |  |